Calculated relative energies of isomers, kcal/mol (electronic energies, gas phase; best shapes found; ±0.7 kcal/mol)

| isomer | energy |
|---|---|
| C/C=C/N=C(\F)PC(C)F | 0 |
| C/C=C/N/C(F)=P/C(C)F | 6 |
| C[C@H](F)P[C@]1(F)N=C[C@H]1C | 13 |

| isomer | energy |
|---|---|
| C=C[C@H](F)N(C)[Si@@](N)(F)Br | 0 |
| CN(Br)[Si@@]1(F)NCC[C@@H]1F | 49 |
| C=C[C@H](F)[Si@@](N)(F)N(C)Br | 56 |
| CN(Br)[Si@](N)(F)[C@@H]1C[C@H]1F | 58 |

| isomer | energy |
|---|---|
| CC1=NCOC1(O)O | 0 |
| C/C(=N/CO)C(=O)O | 3 |
| CC(/N=C/O)=C(O)O | 7 |
| CC(/N=C\O)=C(O)O | 11 |

| isomer | energy |
|---|---|
| C=NC(C)/N=C/C(=C)C | 0 |
| CC1=C=NC(C)NCC1 | 10 |
| C=N[C@H](C)N[C@H]1CC1=C | 32 |